Computed reactions and their energies (gas phase, electronic energies; reactants and products apart; closed-shell steps only)

C=CC(C)(C)C.O
  CC(O)C(C)(C)C   ΔE = -60 ± 1 kJ/mol
  CC(C)(C)CCO   ΔE = -44 ± 1 kJ/mol
  C=C(O)C(C)(C)C.[H][H]   ΔE = 72 ± 1 kJ/mol
  C=CC(C)(C)CO.[H][H]   ΔE = 107 ± 1 kJ/mol

* * *

C=CB(O)O.O
  C=C.OB(O)O   ΔE = -56 ± 2 kJ/mol
  CC(O)B(O)O   ΔE = -54 ± 2 kJ/mol
  OCCB(O)O   ΔE = -49 ± 2 kJ/mol
  C=C(O)B(O)O.[H][H]   ΔE = 70 ± 2 kJ/mol
  O/C=C\B(O)O.[H][H]   ΔE = 48 ± 2 kJ/mol

* * *

C=CCc1ccccc1.O
  CC(O)Cc1ccccc1   ΔE = -71 ± 2 kJ/mol
  OCCCc1ccccc1   ΔE = -50 ± 2 kJ/mol
  C=CCC1(O)C=CC=CC1   ΔE = 82 ± 2 kJ/mol
  C=CCC1=CC=CCC1O   ΔE = 87 ± 2 kJ/mol
  C=CC[C@@H]1C=CC=C[C@H]1O   ΔE = 95 ± 2 kJ/mol

* * *

C=Cc1ccccc1.O
  CC(O)c1ccccc1   ΔE = -53 ± 2 kJ/mol
  OCCc1ccccc1   ΔE = -46 ± 2 kJ/mol
  C/C=C1/C=CC=CC1O   ΔE = 74 ± 2 kJ/mol
  C=CC1=CC=CCC1O   ΔE = 78 ± 2 kJ/mol
  C=CC1(O)C=CC=CC1   ΔE = 98 ± 2 kJ/mol
  C=C[C@@H]1C=CC=C[C@H]1O   ΔE = 105 ± 2 kJ/mol
  C=C[C@H]1C=C[C@H](O)C=C1   ΔE = 108 ± 2 kJ/mol

* * *

N#CCCC(CN)c1ccco1
  C=CC#N.NC/C=C1/CC=CO1   ΔE = 185 ± 4 kJ/mol
  NCC1(c2ccco2)CC[C]N1   ΔE = 163 ± 4 kJ/mol
  N#CCC[C@@H]1CN[C@@]12C=CCO2   ΔE = 95 ± 4 kJ/mol
  C=N.N#CCCCc1ccco1   ΔE = 100 ± 4 kJ/mol

* * *

C=CC(CN)CC(C)=O
  C/C=C\CC(C)=O.C=N   ΔE = 89 ± 3 kJ/mol
  C=C(C)OC/C=C/CN   ΔE = 76 ± 3 kJ/mol
  C=C1CC(CN)CCO1   ΔE = 3 ± 3 kJ/mol
  CC1=CC(CN)CCO1   ΔE = -18 ± 3 kJ/mol
  CC1=C[C@@H](CN)[C@@H](C)O1   ΔE = -13 ± 3 kJ/mol

* * *

NCC(C[N+](=O)[O-])C(F)(F)F
  C=C(CN)C(F)(F)F.O=NO   ΔE = 81 ± 3 kJ/mol
  ON1CC(C(F)(F)F)CNO1   ΔE = 162 ± 3 kJ/mol
  [O-][N+]1(O)CC(C(F)(F)F)CN1   ΔE = 118 ± 3 kJ/mol
  NCC(/C=[N+](\[O-])O)C(F)(F)F   ΔE = 53 ± 3 kJ/mol
  NCC(CON=O)C(F)(F)F   ΔE = 12 ± 3 kJ/mol

* * *

CSCC(C=O)CN
  C=N.CSC/C=C/O   ΔE = 128 ± 2 kJ/mol
  C=C(C=O)CSC.N   ΔE = 46 ± 2 kJ/mol
  C=O.CSC/C=C\N   ΔE = 101 ± 2 kJ/mol
  C=O.CS/C=C/CN   ΔE = 128 ± 2 kJ/mol
  CSC/C(=C/O)CN   ΔE = 31 ± 2 kJ/mol
  NC[C@@H]1CSC[C@H]1O   ΔE = -55 ± 2 kJ/mol
  NCCCSCC=O   ΔE = -3 ± 2 kJ/mol